Isomers, calculated energies in kcal/mol (gas phase, electronic energies; best shapes found; from a machine-learned potential, ±0.7 kcal/mol)

CC/N=C(\NS)N(O)C=O < CC/N=C(/NO)N(S)C=O < CC/N=C1/N(O)C(O)N1S
0.0, 3.3, 20.6